Calculated reactions, lowest barriers found (gas phase, no zero-point energy; products apart; closed-shell steps only; from a machine-learned potential)

# C/N=N\Cc1cccs1
→ C=NN=C.c1ccsc1: ΔE +44 ± 3 kJ/mol; barrier 237 ± 9 kJ/mol
→ CN1N=C[C@H]2SC=C[C@H]21: ΔE -33 ± 3 kJ/mol; barrier 300 ± 3 kJ/mol